Calculated reactions (electronic energies, gas phase; relative to separate molecules; closed-shell steps only; from a machine-learned potential)

# C=C(OC)C(C)CN=N
→ C=NNC/C(=C/C)OC: barrier 47.7 ± 0.6 kcal/mol
→ C=CC(=C)OC.C=NN: barrier 57.5 ± 0.6 kcal/mol
→ C=C(OC)C(C)C=[N+]=[N-].[H][H]: barrier 62.9 ± 0.6 kcal/mol

# ClCC1=NN1.NN1C=CC1Br
→ NN1[C@H](Br)C[C@@H]1N1N=C1CCl: barrier 15.4 ± 0.8 kcal/mol
→ [NH-]/C(CCl)=N\[N+]1(N)C=CC1Br: barrier 16.7 ± 2.1 kcal/mol
→ NN1[C@H](Br)[C@H]2N=C(CCl)N[C@H]21: barrier 21.0 ± 2.1 kcal/mol
→ N[C@]1(CCl)NN1[C@@H]1C=N[C@@H]1Br: barrier 32.9 ± 0.8 kcal/mol
→ NN1C(Br)=C[C@H]1N1N[C@H]1CCl: barrier 38.7 ± 0.8 kcal/mol

# C=CB(C)C#CCC(F)CC
→ CC[C@H](F)C=C=C1B(C)[C@@H]1C: barrier 58.2 ± 0.8 kcal/mol
→ C=CB(C)C#CC/C=C\C.F: barrier 64.2 ± 0.8 kcal/mol
→ C/C=C/F.C=C=CB(C)C=C: barrier 65.7 ± 0.8 kcal/mol
→ C/C=C\F.C=C=CB(C)C=C: barrier 67.6 ± 0.8 kcal/mol
→ C#CB(C)C=C.C=C(F)CC: barrier 82.3 ± 2.1 kcal/mol